[R]C=C=C with pyridine ([4+2] cycloaddition): computed barriers against R (gas phase, no zero-point energy; relative to separate molecules; lowest routes found; machine-learned potential, ±4 kJ/mol)

R = acetoxy: C=C=COC(C)=O.c1ccncc1 → C=C1[C@@H]2C=C[C@@H](N=C2)[C@H]1OC(C)=O

R,barrier / kJ/mol,reaction energy / kJ/mol
4-pyridyl,118,-56
acetoxy,121,-88
hydroxymethyl,124,-76
vinyl,124,-58
H,126,-72